[1,5] hydrogen shift, calculated (gas phase, no zero-point energy; closed-shell steps only; ±3 kJ/mol)

(reaction energy; kJ/mol)
CC1(C)CC=NC1=O | CC1(C)C=CN=C1O | +29
C=C=C1CC(=N)N(C)CC1=C | C#CC1=C(C)CN(C)C(=N)C1 | -18
C#COC1=C(C=C)BOC1 | C#COC1=COB/C1=C/C | +24
CC1=C(Cl)C(C)C(F)=C1Cl | CC1=C(F)C(Cl)=C(C)C1Cl | -5
C/N=C(/C=C\N)NC | CNC(=CC=N)NC | -6
C=C(OCC)/C(C=C=O)=C/S | CCO/C(C)=C(/C=S)C=C=O | -24